Calculated barriers (gas phase, no zero-point energy; closed-shell steps only; from a machine-learned potential)

CCN1CN=C(Cl)C1N

| product | barrier (kcal/mol) |
|---|---|
| CCN1CN=CC1=[NH2+].[Cl-] | 55.7 ± 0.7 |
| CCN(C=N)C/N=C/Cl | 65.7 ± 0.7 |
| C[C@H](Cl)N1CN=C[C@H]1N | 67.8 ± 0.6 |
| C=N[C@]1(Cl)[C@H](N)N1CC | 75.2 ± 2.1 |
| C=C.NC1NCN=C1Cl | 76.3 ± 0.7 |